[1,3] hydrogen shift: 4 computed examples (gas phase, no zero-point energy; closed-shell steps only; ±0.6 kcal/mol)

(reaction energy, barrier; kcal/mol)
C=C(C)NC(C)(S)OC | C=C(C)[NH2+]C(C)([S-])OC | 20.3 | 36.0
C=C(N)NC1=CCNC1 | CC(=N)NC1=CCNC1 | -10.5 | 55.6
CCO/C=C(C)/C=C/CN | CCO/C=C(C)/C=[C-]/C[NH3+] | 70.9 | 72.0
C=C/C(CCl)=N/C#N | C=C=C(CCl)NC#N | 17.5 | 75.3